Lowest calculated barriers found (gas phase, electronic energies; reactants and products apart; closed-shell steps only; from a machine-learned potential)

reactant: [BH3-][N+](C)(C)CN
product: C=N.[BH3-][NH+](C)C
barrier: 66 ± 1 kcal/mol
reaction energy: 23 ± 1 kcal/mol

reactant: [BH3-][N+](C)(C)CN
product: BN(C)CN.C
barrier: 87 ± 1 kcal/mol
reaction energy: -14 ± 1 kcal/mol

reactant: [BH3-][N+](C)(C)CN
product: C[N+]1(CN)[BH2-]C1.[H][H]
barrier: 92 ± 1 kcal/mol
reaction energy: 28 ± 1 kcal/mol

reactant: [BH3-][N+](C)(C)CN
product: C.[BH3-]/[N+](C)=C\N
barrier: 103 ± 2 kcal/mol
reaction energy: 0 ± 1 kcal/mol

reactant: [BH3-][N+](C)(C)CN
product: [BH3-][N+](C)(C)C=N.[H][H]
barrier: 108 ± 1 kcal/mol
reaction energy: 32 ± 1 kcal/mol

reactant: CCC1CN1c1ccco1
product: C/C=C\C/N=C1\CC=CO1
barrier: 36 ± 1 kcal/mol
reaction energy: -3 ± 1 kcal/mol

reactant: CCC1CN1c1ccco1
product: CC/C(C)=N/c1ccco1
barrier: 50 ± 2 kcal/mol
reaction energy: -21 ± 1 kcal/mol

reactant: CCC1CN1c1ccco1
product: C=C(CC)/N=C1\CC=CO1
barrier: 56 ± 1 kcal/mol
reaction energy: -9 ± 1 kcal/mol

reactant: CCC1CN1c1ccco1
product: CC[C@@H]1CN=C2C=C[C@H]1O2
barrier: 64 ± 2 kcal/mol
reaction energy: 22 ± 1 kcal/mol

reactant: CCC1CN1c1ccco1
product: CC[C@@H]1[C@@H]2N1[C@]21C=CCO1
barrier: 88 ± 1 kcal/mol
reaction energy: 27 ± 1 kcal/mol

reactant: CCCCC(N)(C=O)CN
product: C=N.CCCC/C(N)=C/O
barrier: 41 ± 1 kcal/mol
reaction energy: 29 ± 1 kcal/mol

reactant: CCCCC(N)(C=O)CN
product: CCCC[C@@]1([NH3+])CN[C@H]1[O-]
barrier: 61 ± 1 kcal/mol
reaction energy: 59 ± 1 kcal/mol

reactant: CCCCC(N)(C=O)CN
product: CCCC[C@@]1(CN)N[C@H]1O
barrier: 64 ± 1 kcal/mol
reaction energy: 18 ± 1 kcal/mol

reactant: CCCCC(N)(C=O)CN
product: CCCCC(=N)CN.[C-]#[O+].[H][H]
barrier: 73 ± 1 kcal/mol
reaction energy: 30 ± 1 kcal/mol

reactant: CCCCC(N)(C=O)CN
product: CCCC/C(N)=C/N.[C-]#[O+].[H][H]
barrier: 81 ± 1 kcal/mol
reaction energy: 30 ± 1 kcal/mol

reactant: F/N=C(/NF)SCl
product: F/N=C(/[N-]F)[SH+]Cl
barrier: 54 ± 1 kcal/mol
reaction energy: 50 ± 1 kcal/mol

reactant: F/N=C(/NF)SCl
product: F/N=[C-]/[NH+](F)SCl
barrier: 73 ± 2 kcal/mol
reaction energy: 60 ± 1 kcal/mol

reactant: F/N=C(/NF)SCl
product: FN=C=NF.SCl
barrier: 90 ± 1 kcal/mol
reaction energy: 38 ± 1 kcal/mol

reactant: c1ccc(C[C@@H]2CN2[C@H]2CO2)cc1
product: O=CCN1CC1Cc1ccccc1
barrier: 52 ± 1 kcal/mol
reaction energy: -17 ± 1 kcal/mol

reactant: c1ccc(C[C@@H]2CN2[C@H]2CO2)cc1
product: C(/CCc1ccccc1)=N/C1CO1
barrier: 63 ± 2 kcal/mol
reaction energy: -11 ± 1 kcal/mol

reactant: c1ccc(C[C@@H]2CN2[C@H]2CO2)cc1
product: C/C(Cc1ccccc1)=N/C1CO1
barrier: 67 ± 2 kcal/mol
reaction energy: -16 ± 1 kcal/mol

reactant: c1ccc(C[C@@H]2CN2[C@H]2CO2)cc1
product: c1ccc(CC2[CH-][NH+]2C2CO2)cc1
barrier: 73 ± 1 kcal/mol
reaction energy: 55 ± 1 kcal/mol

reactant: c1ccc(C[C@@H]2CN2[C@H]2CO2)cc1
product: C(=C/c1ccccc1)/CNC1CO1
barrier: 74 ± 1 kcal/mol
reaction energy: -7 ± 1 kcal/mol

reactant: COC1CN1C(F)(F)F
product: COC(F)CN=C(F)F
barrier: 48 ± 1 kcal/mol
reaction energy: -9 ± 1 kcal/mol

reactant: COC1CN1C(F)(F)F
product: COC/C=N\C(F)(F)F
barrier: 53 ± 1 kcal/mol
reaction energy: -7 ± 1 kcal/mol

reactant: COC1CN1C(F)(F)F
product: CO/C(C)=N\C(F)(F)F
barrier: 67 ± 2 kcal/mol
reaction energy: -24 ± 1 kcal/mol

reactant: COC1CN1C(F)(F)F
product: CO/C(C)=N/C(F)(F)F
barrier: 69 ± 2 kcal/mol
reaction energy: -30 ± 1 kcal/mol

reactant: COC1CN1C(F)(F)F
product: COC(CF)N=C(F)F
barrier: 71 ± 1 kcal/mol
reaction energy: 1 ± 1 kcal/mol

reactant: COC1CN1C(C)C
product: COCCN=C(C)C
barrier: 60 ± 1 kcal/mol
reaction energy: -14 ± 1 kcal/mol

reactant: COC1CN1C(C)C
product: CO/C(C)=N/C(C)C
barrier: 61 ± 2 kcal/mol
reaction energy: -29 ± 1 kcal/mol

reactant: COC1CN1C(C)C
product: CO/C(C)=N\C(C)C
barrier: 64 ± 2 kcal/mol
reaction energy: -24 ± 1 kcal/mol

reactant: COC1CN1C(C)C
product: CC(C)N(C)CC=O
barrier: 72 ± 1 kcal/mol
reaction energy: -18 ± 1 kcal/mol

reactant: COC1CN1C(C)C
product: CC(C)N1C=C1.CO
barrier: 92 ± 1 kcal/mol
reaction energy: 61 ± 1 kcal/mol

reactant: O=C1CCNNC1
product: C=C(O)CCN=N
barrier: 49 ± 1 kcal/mol
reaction energy: 16 ± 1 kcal/mol

reactant: O=C1CCNNC1
product: C=NNCC(=C)O
barrier: 50 ± 1 kcal/mol
reaction energy: 17 ± 1 kcal/mol

reactant: O=C1CCNNC1
product: N=CC(=O)CCN
barrier: 60 ± 1 kcal/mol
reaction energy: -13 ± 1 kcal/mol

reactant: O=C1CCNNC1
product: OC12CCNN1C2
barrier: 67 ± 1 kcal/mol
reaction energy: 25 ± 1 kcal/mol

reactant: O=C1CCNNC1
product: OC1=CCNNC1
barrier: 70 ± 1 kcal/mol
reaction energy: 10 ± 1 kcal/mol

reactant: O=C1CCNNC1
product: OC1=CNNCC1
barrier: 70 ± 1 kcal/mol
reaction energy: 8 ± 1 kcal/mol

reactant: O=C1CCNNC1
product: C=NNCCC=O
barrier: 73 ± 1 kcal/mol
reaction energy: 14 ± 1 kcal/mol

reactant: O=C1CCNNC1
product: OC12CCN1NC2
barrier: 80 ± 1 kcal/mol
reaction energy: 35 ± 1 kcal/mol

reactant: NC(=O)C1CN1CF
product: N=C(O)C1CN1CF
barrier: 50 ± 1 kcal/mol
reaction energy: 12 ± 1 kcal/mol

reactant: NC(=O)C1CN1CF
product: N/C(O)=C/C/N=C/F
barrier: 50 ± 1 kcal/mol
reaction energy: 6 ± 1 kcal/mol

reactant: NC(=O)C1CN1CF
product: N/C(O)=C/C/N=C\F
barrier: 53 ± 1 kcal/mol
reaction energy: 6 ± 1 kcal/mol

reactant: NC(=O)C1CN1CF
product: C=NCC(F)C(N)=O
barrier: 63 ± 1 kcal/mol
reaction energy: -9 ± 1 kcal/mol

reactant: NC(=O)C1CN1CF
product: C=NC(CF)C(N)=O
barrier: 64 ± 1 kcal/mol
reaction energy: -9 ± 1 kcal/mol

reactant: NC(=O)C1CN1CF
product: CC(/N=C/F)C(N)=O
barrier: 68 ± 2 kcal/mol
reaction energy: -19 ± 1 kcal/mol

reactant: NC(=O)C1CN1CF
product: N/C(O)=C1/CN1CF
barrier: 69 ± 1 kcal/mol
reaction energy: 40 ± 1 kcal/mol

reactant: NC(=O)C1CN1CF
product: N/C(O)=C\C/N=C\F
barrier: 74 ± 1 kcal/mol
reaction energy: 6 ± 1 kcal/mol

reactant: NC(=O)C1CN1CF
product: FCN1CC1.N=C=O
barrier: 88 ± 1 kcal/mol
reaction energy: 20 ± 1 kcal/mol

reactant: COC(=O)N1CC1
product: COC1=NCCO1
barrier: 50 ± 1 kcal/mol
reaction energy: -8 ± 1 kcal/mol

reactant: COC(=O)N1CC1
product: COCCN=C=O
barrier: 61 ± 1 kcal/mol
reaction energy: -10 ± 1 kcal/mol

reactant: COC(=O)N1CC1
product: C/C=N\C(=O)OC
barrier: 62 ± 2 kcal/mol
reaction energy: -16 ± 1 kcal/mol

reactant: COC(=O)N1CC1
product: CO[C@@]1(O)[C@@H]2CN21
barrier: 76 ± 1 kcal/mol
reaction energy: 40 ± 1 kcal/mol

reactant: COC(=O)N1CC1
product: C=NCC(=O)OC
barrier: 80 ± 1 kcal/mol
reaction energy: -6 ± 1 kcal/mol

reactant: COC(=O)N1CC1
product: C.C1=NC1.O=C=O
barrier: 93 ± 2 kcal/mol
reaction energy: 14 ± 1 kcal/mol

reactant: COC(=O)N1CC1
product: C=O.O[C]N1CC1
barrier: 102 ± 1 kcal/mol
reaction energy: 79 ± 1 kcal/mol

reactant: CN/C(=C(\C)S)C(C)[SiH3]
product: CN[C@@]1([C@H](C)[SiH3])S[C@H]1C
barrier: 37 ± 1 kcal/mol
reaction energy: -5 ± 1 kcal/mol

reactant: CN/C(=C(\C)S)C(C)[SiH3]
product: C/N=C(\[C@@H](C)[SiH3])[C@@H](C)S
barrier: 56 ± 1 kcal/mol
reaction energy: -5 ± 1 kcal/mol

reactant: CN/C(=C(\C)S)C(C)[SiH3]
product: CN[C@@H](C(C)=S)[C@H](C)[SiH3]
barrier: 57 ± 1 kcal/mol
reaction energy: 0 ± 1 kcal/mol

reactant: CN/C(=C(\C)S)C(C)[SiH3]
product: C.CN/C(=C\[SiH3])C(C)=S
barrier: 64 ± 1 kcal/mol
reaction energy: 8 ± 1 kcal/mol

reactant: CN/C(=C(\C)S)C(C)[SiH3]
product: C.CN/C(=C/[SiH3])C(C)=S
barrier: 65 ± 1 kcal/mol
reaction energy: 11 ± 1 kcal/mol

reactant: CN/C(=C(\C)S)C(C)[SiH3]
product: CC[SiH3].CN=C=C(C)S
barrier: 101 ± 1 kcal/mol
reaction energy: 26 ± 1 kcal/mol

reactant: C#C[SiH2]C.CC(O)OCBr
product: C[SiH2]/C=C/OC(C)OCBr
barrier: 54 ± 1 kcal/mol
reaction energy: -24 ± 1 kcal/mol

reactant: C#C[SiH2]C.CC(O)OCBr
product: C=C(OC(C)OCBr)[SiH2]C
barrier: 55 ± 1 kcal/mol
reaction energy: -21 ± 1 kcal/mol

reactant: C#C[SiH2]C.CC(O)OCBr
product: C#C[SiH](C)O.CCOCBr
barrier: 61 ± 1 kcal/mol
reaction energy: -34 ± 1 kcal/mol

reactant: C#C[SiH2]C.CC(O)OCBr
product: C[SiH2]/C=C/[C@@H](Br)O[C@@H](C)O
barrier: 84 ± 2 kcal/mol
reaction energy: -32 ± 1 kcal/mol

reactant: C#C[SiH2]C.CC(O)OCBr
product: C[SiH2]/C=C/CC(O)OCBr
barrier: 90 ± 2 kcal/mol
reaction energy: -30 ± 1 kcal/mol